Calculated reaction energies (gas phase, electronic energies; relative to the pair in contact; products in contact; closed-shell steps only; machine-learned potential, ±0.03 eV)

reaction, reaction energy (eV)
COC(=O)/C=C/c1ccc(OC)cc1.[N-]=[N+]=[N-] -> COC(=O)/C=C/C1=CC=C(OC)[C@@H]2[N-]N=N[C@H]12 | 1.06
COC(=O)/C=C\C#N.[BH4-] -> B.C.N#C/C=C\C(=O)[O-] | -0.48
COC(=O)/C=C\C#N.[BH4-] -> N#C/C=C\C=O.[BH3-]OC | -0.66
COC(=O)/C=C\C#N.[BH4-] -> B.COC(C=O)[CH-]C#N | 1.27
COC(=O)/C=C\C#N.[BH4-] -> [BH3-]C(O)(/C=C\C#N)OC | -0.57
COC(=O)/C=C\C#N.[BH4-] -> COC=O.[BH3-]/C=C\C#N | -0.81
COC(=O)/C=C\C(C)=O.[BH4-] -> B.CO/C([O-])=C/CC(C)=O | 0.39
COC(=O)/C=C\P(C)C.[BH4-] -> B.C.CP(C)/C=C\C(=O)[O-] | -0.26
COC(=O)/C=C\P(C)C.[BH4-] -> CO.[BH3-]C(=O)/C=C\P(C)C | -0.43
COC(=O)/C=C/CCl.[Br-] -> COC(=O)/C=C/CBr.[Cl-] | 0.32
COC(=O)/C=C/CCl.[Br-] -> C=CC(Br)C(=O)OC.[Cl-] | 0.49
COC(=O)/C=C/CCl.[Br-] -> Br.C=C=CC(=O)OC.[Cl-] | 1.66
COC(=O)/C=C/CCl.[Br-] -> CBr.O=C([O-])/C=C/CCl | 0.91
COC(=O)/C=C/OC(C)=O.[Br-] -> CC(=O)Br.COC(=O)/C=C/[O-] | 0.91
COC(=O)/C=C/OC(C)=O.[Br-] -> CC(=O)[O-].COC(=O)/C=C/Br | 0.79
COC(=O)/C=C/OC(C)=O.[Br-] -> CBr.CC(=O)O/C=C/C(=O)[O-] | 0.52
COC(=O)/C=C/C1CCC1.[Br-] -> CO/C([O-])=C\C=C/CCCBr | 0.92
C=C/C=C\C(=O)OC.[Br-] -> C=C/C=C\C(=O)[O-].CBr | 0.63
C=C/C=C\C(=O)OC.[Br-] -> C=C/C=C/Br.CO[C-]=O | 2.83